Calculated barriers for different R in [R]C=CC(=O)OC with methylamine (addition) (gas phase, electronic energies; relative to separate molecules; lowest routes found; from a machine-learned potential, ±0.7 kcal/mol)

R = oxiranyl: CN.COC(=O)/C=C/C1CO1 → CN[C@H](CC(=O)OC)[C@@H]1CO1

barrier, kcal/mol
CN.COC(=O)/C=C/C1CO1 → CN[C@H](CC(=O)OC)[C@@H]1CO1: 35.0
CN.COC(=O)/C=C/S → CNC(S)CC(=O)OC: 34.9
C=CC(=O)OC.CN → CNCCC(=O)OC: 33.5
CN.COC(=O)/C=C/F → CNC(F)CC(=O)OC: 34.3
CN.COC(=O)/C=C/CCO → CNC(CCO)CC(=O)OC: 39.0
CN.COC(=O)/C=C/OC(C)=O → CNC(CC(=O)OC)OC(C)=O: 34.6